Calculated reactions (gas phase, no zero-point energy; ±0.6 kcal/mol)

PCN1C=NCOC1
1. C=N/C=N/CP.C=O; activation energy 41 kcal/mol
2. C1=NCOCN1.C=P; activation energy 57 kcal/mol
3. C=NCN(C=O)CP; activation energy 77 kcal/mol
4. CN1C=NCOPC1; activation energy 88 kcal/mol